Calculated reactions, lowest barriers found (gas phase, no zero-point energy; products apart; closed-shell steps only; from a machine-learned potential, ±0.04 eV)

reactant: Cc1ccc(C(O)CB(O)O)cc1
product: CC1=C[C@@H]2OB(O)C[C@H](O)[C@H]2C=C1
barrier: 3.53 eV
reaction energy: +1.07 eV

reactant: Cc1ccc(C(O)CB(O)O)cc1
product: CB(O)O.Cc1ccc(C=O)cc1
barrier: 3.72 eV
reaction energy: +0.52 eV

reactant: Cc1ccc(C(O)CB(O)O)cc1
product: Cc1ccccc1.O=CCB(O)O
barrier: 3.93 eV
reaction energy: +0.50 eV